Easiest reactions found, calculated (gas phase, no zero-point energy; reactants and products apart; closed-shell steps only; from a machine-learned potential)

Reactant: CC/C=C(C)/C(C)=N/PS
Product: CC/C=C(C)/C(C)=[NH+]/P[S-]
Barrier: 116 ± 3 kJ/mol
Reaction energy: 27 ± 3 kJ/mol

Reactant: CC/C=C(C)/C(C)=N/PS
Product: C.C=CC(=C)/C(C)=N/PS
Barrier: 321 ± 9 kJ/mol
Reaction energy: 99 ± 3 kJ/mol

Reactant: CC/C=C(C)/C(C)=N/PS
Product: C/C=C/C(C)=C(\C)NPS
Barrier: 333 ± 3 kJ/mol
Reaction energy: -1 ± 3 kJ/mol

Reactant: C=CP(CO)C(=C)Cl
Product: C=C/P=C(/C)Cl.C=O
Barrier: 156 ± 2 kJ/mol
Reaction energy: 66 ± 2 kJ/mol

Reactant: C=CP(CO)C(=C)Cl
Product: C=C(Cl)/P=C/C.C=O
Barrier: 159 ± 2 kJ/mol
Reaction energy: 69 ± 2 kJ/mol

Reactant: C=CP(CO)C(=C)Cl
Product: C=CPC(=C)Cl.C=O
Barrier: 233 ± 2 kJ/mol
Reaction energy: 91 ± 2 kJ/mol

Reactant: C=CP(CO)C(=C)Cl
Product: C=C(Cl)P1CCOC1
Barrier: 263 ± 2 kJ/mol
Reaction energy: -51 ± 2 kJ/mol

Reactant: N[C@H]1NC[C@H]2[C@@H]1SCS[C@H]2O
Product: N=C[C@H]1SCS[C@@H](O)[C@H]1CN
Barrier: 246 ± 3 kJ/mol
Reaction energy: 32 ± 3 kJ/mol

Reactant: N[C@H]1NC[C@H]2[C@@H]1SCS[C@H]2O
Product: N=CNC[C@H]1CSCS[C@H]1O
Barrier: 254 ± 3 kJ/mol
Reaction energy: 10 ± 3 kJ/mol

Reactant: N[C@H]1NC[C@H]2[C@@H]1SCS[C@H]2O
Product: N.O[C@@H]1SCS[C@@H]2C=NC[C@@H]21
Barrier: 260 ± 3 kJ/mol
Reaction energy: 56 ± 3 kJ/mol

Reactant: N[C@H]1NC[C@H]2[C@@H]1SCS[C@H]2O
Product: N[C@H]1NC[C@H](C=O)[C@@H]1SCS
Barrier: 271 ± 3 kJ/mol
Reaction energy: 59 ± 3 kJ/mol

Reactant: N[C@H]1NC[C@H]2[C@@H]1SCS[C@H]2O
Product: [NH3+][C@H]1NC[C@H]2[C-]1SCS[C@H]2O
Barrier: 305 ± 3 kJ/mol
Reaction energy: 294 ± 3 kJ/mol

Reactant: N[C@H]1NC[C@H]2[C@@H]1SCS[C@H]2O
Product: C=N[C@H](N)[C@@H]1C[C@H](O)SCS1
Barrier: 473 ± 3 kJ/mol
Reaction energy: 68 ± 3 kJ/mol

Reactant: C=C(C)C1=NC1.N#CCC(=O)O
Product: CC(C)(N=C=CC(=O)O)C1=NC1
Barrier: 160 ± 4 kJ/mol
Reaction energy: 3 ± 4 kJ/mol

Reactant: C=C(C)C1=NC1.N#CCC(=O)O
Product: C=C(CC(O)(O)CC#N)C1=NC1
Barrier: 175 ± 4 kJ/mol
Reaction energy: -19 ± 4 kJ/mol